C1CC1C1CS1 with 6 partners: lowest computed barriers found (electronic energies, gas phase; relative to separate molecules; from a machine-learned potential)

| partner | products | barrier (kcal/mol) | reaction energy (kcal/mol) |
|---|---|---|---|
| hydrogen chloride | SCC(Cl)C1CC1 | 37.7 ± 0.5 | -15.9 ± 0.5 |
| phosphaethene | C1PC(C2CC2)CS1 | 37.8 ± 2.1 | -43.8 ± 0.6 |
| nitrone | CN1CSC(C2CC2)CO1 | 38.9 ± 0.8 | -28.8 ± 0.7 |
| dimethylamine | CN(C)CC(S)C1CC1 | 40.8 ± 0.6 | -18.1 ± 0.6 |
| cyclopentadiene | C1=C[C@@H]2C[C@H]1C[C@H](C1CC1)S2 | 49.0 ± 0.8 | -30.5 ± 0.8 |
| water | OCC(S)C1CC1 | 51.1 ± 0.5 | -8.4 ± 0.5 |